Easiest reactions found, calculated (gas phase, electronic energies; products apart; closed-shell steps only)

S=C1C(=S)[C@H]2CC[C@@H]12

| product | barrier (kcal/mol) | reaction energy (kcal/mol) | kind |
|---|---|---|---|
| S=C1CC[C@H]2C(=S)[C@@H]12 | 57.9 ± 2.1 | -11.4 ± 0.6 |  |
| S=CC(=S)C1C=CC1 | 64.5 ± 0.6 | 2.1 ± 0.6 |  |
| S=C1C(S)=C2CCC12 | 75.2 ± 0.6 | 18.5 ± 0.6 | [1,3] hydrogen shift |

CC(/C=C(\N)N=O)=N/O

| product | barrier (kcal/mol) | reaction energy (kcal/mol) | kind |
|---|---|---|---|
| C/C(=N/O)C1C(=N)N1O | 38.0 ± 0.6 | 26.9 ± 0.6 |  |
| CC(C/C(N)=N/[O-])=[N+]=O | 42.1 ± 0.7 | 26.4 ± 2.1 | [1,4] hydrogen shift |
| C/C(=C/C(=N)N=O)NO | 48.1 ± 0.6 | 12.3 ± 0.6 | [1,5] hydrogen shift |
| C/C(=C/C(N)N=O)N=O | 52.8 ± 0.6 | 28.6 ± 2.1 | [1,5] hydrogen shift |
| CN=C=CC(=N)N=O.O | 55.7 ± 0.7 | 9.4 ± 0.6 | loss of water |

COC(C)SCCCN

| product | barrier (kcal/mol) | reaction energy (kcal/mol) | kind |
|---|---|---|---|
| C=COC.NCCCS | 60.2 ± 0.7 | 21.9 ± 0.6 |  |
| C=CSCCCN.CO | 68.7 ± 0.6 | 19.3 ± 0.6 | loss of methanol |
| C=CCSC(C)OC.N | 69.7 ± 0.6 | 14.4 ± 0.6 | loss of ammonia |